Calculated reaction energies (gas phase, electronic energies; reactants and products apart; from a machine-learned potential, ±3 kJ/mol)

Reactions of C/C(=N\CC=O)C(C)N
1. C[C@@H](N)[C@@]1(C)N=CCO1; reaction energy -35 kJ/mol
2. C[C@@H]1N[C@@]1(C)NCC=O; reaction energy 63 kJ/mol
3. C/C(=[NH+]\C=C/[O-])C(C)N; reaction energy 35 kJ/mol
4. C/C(N)=C(/C)NCC=O; reaction energy 15 kJ/mol
5. C/C=C(C)/N=C/C=O.N; reaction energy 57 kJ/mol
6. C=NC(=C)C(C)N.C=O; reaction energy 136 kJ/mol
7. C[C@@H](N)C1=NC[C@@H](O)C1; reaction energy -46 kJ/mol

Reactions of C#CCCN=C.N=CN1OC1S
1. C=NCC=C=C[C@@H](N)N1O[C@@H]1S; reaction energy -83 kJ/mol

Reactions of N[C@]1(C#CO)[C@@H]2C[C@@H]21
1. N=C(C#CO)C1CC1; reaction energy -111 kJ/mol
2. NC(=C=C=O)C1CC1; reaction energy -226 kJ/mol
3. N[C@]1(C=C=O)[C@@H]2C[C@@H]21; reaction energy -127 kJ/mol

Reactions of BrC1CSCO1
1. Br.C1=CSCO1; reaction energy 88 kJ/mol
2. OCS/C=C/Br; reaction energy 56 kJ/mol

Reactions of NC1=CC(Br)N=N1
1. Nc1cc(Br)[nH]n1; reaction energy -99 kJ/mol
2. NC1=NN=CC1Br; reaction energy -32 kJ/mol
3. NC1=NN=C(Br)C1; reaction energy -41 kJ/mol
4. NC1(Br)C=CN=N1; reaction energy 19 kJ/mol
5. Br.N=C1C=CN=N1; reaction energy 77 kJ/mol

Reactions of N#CO[C@@H]1CC(Br)=N[C@H]1F
1. FC1=CCC(Br)=N1.N=C=O; reaction energy -46 kJ/mol
2. FC1=CCC(Br)=N1.N#CO; reaction energy 58 kJ/mol
3. N#CO[C@@H]1C=C(Br)N[C@H]1F; reaction energy 16 kJ/mol